Calculated reactions, lowest barriers found (gas phase, electronic energies; relative to separate molecules; products apart, ions in contact; from a machine-learned potential)

reactant: CC#N.O=[O+][O-]
product: CC1=NOOO1
barrier: 80 ± 3 kJ/mol
reaction energy: -78 ± 3 kJ/mol

reactant: CC#N.O=[O+][O-]
product: N#CCOOO
barrier: 129 ± 9 kJ/mol
reaction energy: -149 ± 3 kJ/mol

reactant: C=[N+](C)Cc1ccc(Cl)cc1
product: CN1CC2=C[CH+]C(Cl)=CC2C1
barrier: 191 ± 3 kJ/mol
reaction energy: 142 ± 3 kJ/mol

reactant: C=[N+](C)Cc1ccc(Cl)cc1
product: C=C1C=CC(Cl)=CC1.C=[N+]=C
barrier: 322 ± 3 kJ/mol
reaction energy: 255 ± 3 kJ/mol

reactant: C=[N+](C)Cc1ccc(Cl)cc1
product: C=[N+](C)CC1C=C=CC=C1Cl
barrier: 371 ± 3 kJ/mol
reaction energy: 316 ± 3 kJ/mol

reactant: C#CC#N.Cl
product: C#CC(=N)Cl
barrier: 179 ± 2 kJ/mol
reaction energy: -7 ± 2 kJ/mol

reactant: C#CC#N.Cl
product: N=C=C=CCl
barrier: 197 ± 2 kJ/mol
reaction energy: 25 ± 1 kJ/mol

reactant: C#CC#N.Cl
product: N#C/C=C/Cl
barrier: 219 ± 2 kJ/mol
reaction energy: -133 ± 2 kJ/mol

reactant: C#CC#N.Cl
product: C=C(Cl)C#N
barrier: 221 ± 2 kJ/mol
reaction energy: -120 ± 2 kJ/mol

reactant: C#CC#N.Cl
product: C=C=C=NCl
barrier: 246 ± 9 kJ/mol
reaction energy: 128 ± 1 kJ/mol

reactant: N#CC(F)F.P
product: N=C(P)C(F)F
barrier: 206 ± 2 kJ/mol
reaction energy: -62 ± 2 kJ/mol

reactant: N#CC(F)F.P
product: N#CC(F)(F)P.[H][H]
barrier: 430 ± 2 kJ/mol
reaction energy: 58 ± 2 kJ/mol

reactant: CC(C)(C)C#N.O=CO
product: CC(C)(C)C(=N)OC=O
barrier: 90 ± 3 kJ/mol
reaction energy: 1 ± 3 kJ/mol

reactant: CC1C=C(O)C1(Cl)Cl
product: C/C=C/C(O)=C(Cl)Cl
barrier: 152 ± 2 kJ/mol
reaction energy: -29 ± 2 kJ/mol

reactant: CC1C=C(O)C1(Cl)Cl
product: C[C@H]1C(Cl)=C(O)[C@@H]1Cl
barrier: 213 ± 3 kJ/mol
reaction energy: -14 ± 2 kJ/mol

reactant: CC1C=C(O)C1(Cl)Cl
product: CC1=CC(O)=C1Cl.Cl
barrier: 283 ± 9 kJ/mol
reaction energy: 208 ± 2 kJ/mol

reactant: CC1C=C(O)C1(Cl)Cl
product: CC(C=C=O)C(Cl)Cl
barrier: 332 ± 2 kJ/mol
reaction energy: -44 ± 2 kJ/mol

reactant: CC1C=C(O)C1(Cl)Cl
product: O[C@H]1[C@@H]2C[C@@H]2C1(Cl)Cl
barrier: 366 ± 2 kJ/mol
reaction energy: 43 ± 2 kJ/mol

reactant: C=NC(C)(C)C(=C)S
product: C=C1SCNC1(C)C
barrier: 112 ± 2 kJ/mol
reaction energy: -85 ± 2 kJ/mol

reactant: C=NC(C)(C)C(=C)S
product: C=C=S.CN=C(C)C
barrier: 199 ± 2 kJ/mol
reaction energy: 82 ± 2 kJ/mol

reactant: C=NC(C)(C)C(=C)S
product: C=NC(C)(C)C(C)=S
barrier: 228 ± 2 kJ/mol
reaction energy: -16 ± 2 kJ/mol

reactant: C=NC(C)(C)C(=C)S
product: C#CS.CN=C(C)C
barrier: 288 ± 3 kJ/mol
reaction energy: 148 ± 2 kJ/mol

reactant: C=[N+](C)[O-].N#Cc1ccc(C(F)(F)F)cc1
product: CN1CN=C(c2ccc(C(F)(F)F)cc2)O1
barrier: 51 ± 5 kJ/mol
reaction energy: -108 ± 5 kJ/mol

reactant: C=[N+](C)[O-].N#Cc1ccc(C(F)(F)F)cc1
product: CN1C[C@H]2C=C(C#N)C=C[C@@]2(C(F)(F)F)O1
barrier: 96 ± 5 kJ/mol
reaction energy: 1 ± 5 kJ/mol

reactant: C=[N+](C)[O-].N#Cc1ccc(C(F)(F)F)cc1
product: C=[N+](C)Oc1ccc(C(F)(F)F)cc1.[C-]#N
barrier: 323 ± 5 kJ/mol
reaction energy: 193 ± 5 kJ/mol

reactant: C=[N+](C)[O-].N#Cc1ccc(C(F)(F)F)cc1
product: C=NO/C(=N\C)c1ccc(C(F)(F)F)cc1
barrier: 349 ± 10 kJ/mol
reaction energy: -43 ± 5 kJ/mol